Substituent effects on [R]CC(=O)F with phenol (addition), calculated (gas phase, no zero-point energy; relative to separate molecules; lowest routes found; ±4 kJ/mol)

R = chloromethyl: O=C(F)CCCl.Oc1ccccc1 → O=C1C=CC=C[C@H]1[C@@](O)(F)CCCl

barrier, reaction energy (kJ/mol)
mercapto: 115, +29
bromo: 117, +28
H: 126, +44
formyl: 132, +42
ethyl: 133, +50
chloromethyl: 135, +53